Substitution at oxygen: 9 computed examples (electronic energies, gas phase; reactants and products apart; closed-shell steps only; from a machine-learned potential, ±0.6 kcal/mol)

(reaction energy; kcal/mol)
- C=[O+][O-].CC(C)C#N → C=O.CC(C)C#[N+][O-]: -39.0
- C=[O+][O-].N#COC(F)(F)F → C=O.[O-][N+]#COC(F)(F)F: -32.8
- C=[N+](C)[O-].CP(C)C#N → C=NC.CP(C)(=O)C#N: -59.2
- C#[N+][O-].CS(=O)C#N → C#N.CS(=O)(=O)C#N: -58.6
- N#C[N+](=O)[O-].S → N#CN=O.O=[SH2]: 18.2
- C#[N+][O-].N#CCN → C#N.N#CC[NH2+][O-]: 10.7
- C#[N+][O-].N#CS → C#N.N#C[SH]=O: -16.4
- C#[N+][O-].N#Cc1cccs1 → C#N.[O-]N=C=C1C=CC=[S+]1: 0.6
- C#[N+][O-].N#CCC(=O)O → C#N.N#CCC(=O)[OH+][O-]: 75.6